Calculated reactions, lowest barriers found (electronic energies, gas phase; products apart; closed-shell steps only; ±0.6 kcal/mol)

reaction, barrier, reaction energy (kcal/mol)
C/C(=C\C(C)(C)N)CN -> C=C(C)/C=C(\C)CN.N | 72.9 | 12.9
C/C(=C\C(C)(C)N)CN -> C[C@H](CN)[C@H]1NC1(C)C | 81.8 | 6.3
C/C(=C\C(C)(C)N)CN -> C/C=C\C(C)(C)N.C=N | 103.8 | 23.7